Calculated relative energies of isomers, kJ/mol (gas phase, no zero-point energy; best shapes found; from a machine-learned potential)

C[C@H]1CC=C(C(=O)C=S)[C@H]1N  0
C[C@H]1C=C/C(=C(/[O-])C=[SH+])[C@H]1N  102 ± 9
C[C@H]1C=C[C@@]2(O/C2=C/S)[C@H]1N  114 ± 3

---

FC1=CSCN1  0
C=NC(F)C=S  55 ± 2
FC1(C=S)CN1  78 ± 2
C=[NH+]/C(F)=C\[S-]  86 ± 2
C=[S+][CH-]C(=N)F  111 ± 2
F[C-]1CSC=[NH+]1  133 ± 2

---

O=C(F)C1=NOC1Cl  0
O=N/C(=C\Cl)C(=O)F  14 ± 2
O=N/C(=C/F)C(=O)Cl  45 ± 2
O=C=C(N=O)C(F)Cl  49 ± 2
O=CC1=NOC1(F)Cl  54 ± 2
O=C=C=NOC(F)Cl  115 ± 2

---

BC1CNC(=O)C1  0
BC1CN=C(O)C1  47 ± 2
BC(C)CN=C=O  49 ± 2
BCCC(=O)N=C  107 ± 2
BO[C@]12C[C@H]1CN2  115 ± 2
BC1C=C(O)NC1  123 ± 2
[BH2-]=C1C[NH2+]C(=O)C1  192 ± 2
[BH2-]=CCC(=O)[NH+]=C  243 ± 2

---

CCC(Cl)CN=C=O  0
CCC1(Cl)CNC1=O  39 ± 2
CCC1(Cl)CN=C1O  103 ± 2
C=N/C(O)=C(/Cl)CC  108 ± 2

---

B/N=C(\C=C\C)C(C)(C)Cl  0
BN/C(=C/CC)CC(=C)Cl  10 ± 3
BN[C@]1(/C=C/C)C[C@]1(C)Cl  44 ± 3
BN1[C@H](CC)[C@]12C[C@]2(C)Cl  145 ± 3